Isomers, calculated energies in kcal/mol (gas phase, electronic energies; best shapes found; ±0.7 kcal/mol)

C/N=C(/CO)C1=NC(N)CC1 < C/N=C(/CO)C(=N)CCC=N < C/N=C(/CO)C(=N)C/C=C/N
0.0, 12.5, 15.4

CCC1CON=C(C)C1 < C=C(CC)C/C(C)=N\O < C=C(CC)CC(=C)NO < C=C(CC)CC(C)N=O
0.0, 7.3, 24.2, 27.1

C#CC1=NCCO1 < C#CC(=O)/N=C\C < C=C=C1N=CCO1
0.0, 1.4, 4.9

CCC1=CC(C(C)C)CN1 < CCC#CC(CN)C(C)C < CC/C=C1\C(CN)C1(C)C < CC/C=C1/[C@H](N)[C@H]1C(C)C
0.0, 26.6, 31.7, 32.9

CC1=NC=C(O)C(=O)OC1 < CC1=NCC(=O)C(=O)OC1 < C=C1COC(=O)C2(O)CN12 < C=C1COC2(O)C(=O)CN12
0.0, 7.2, 23.6, 27.4

Cc1nncoc1=O < COC1=C=NN=CO1 < COC#C/N=N\C=O
0.0, 79.5, 85.8